Lowest calculated barriers found (gas phase, electronic energies; relative to separate molecules; products apart, ions in contact; closed-shell steps only; from a machine-learned potential)

CC/C=C(CSC)/N=N/C
→ C=C(CCC)/N=N/C.C=S: activation energy 44.7 ± 0.7 kcal/mol, reaction energy 27.6 ± 0.7 kcal/mol

C/C=C/C(C)C(=N)CCN
→ C/C=C/C(C)=C(/N)CCN: activation energy 67.2 ± 0.7 kcal/mol, reaction energy -1.1 ± 0.7 kcal/mol
→ C/C=C/C(C)=C(\N)CCN: activation energy 69.5 ± 0.7 kcal/mol, reaction energy 0.8 ± 0.7 kcal/mol
→ C[C@@H]1C[C@@H](C)C(CCN)=N1: activation energy 86.5 ± 0.7 kcal/mol, reaction energy -17.4 ± 0.7 kcal/mol

CNC(C)(CF)CC(=N)O
→ CNC(C)(CF)CC(N)=O: activation energy 36.0 ± 0.7 kcal/mol, reaction energy -11.4 ± 0.7 kcal/mol
→ CN1C(=N)CC1(C)CF.O: activation energy 60.3 ± 0.7 kcal/mol, reaction energy 15.3 ± 0.7 kcal/mol
→ C=C(CF)NC.C=C(N)O: activation energy 63.5 ± 0.7 kcal/mol, reaction energy 29.2 ± 0.7 kcal/mol
→ CNC(C)(CF)CC#N.O: activation energy 67.8 ± 0.7 kcal/mol, reaction energy 6.2 ± 0.7 kcal/mol
→ CNC(C)(/C=C(\N)O)CF: activation energy 72.6 ± 0.7 kcal/mol, reaction energy 8.4 ± 0.7 kcal/mol
→ CNC(C)(C)CF.N=C=O: activation energy 88.1 ± 0.7 kcal/mol, reaction energy 2.8 ± 0.7 kcal/mol

CSC(F)NS.N=CC=C=C=S
→ CSC(F)NSC(=S)/C=C/C=N: activation energy 17.3 ± 2.2 kcal/mol, reaction energy -43.6 ± 0.8 kcal/mol
→ CSC(F)NSSC#CCC=N: activation energy 33.0 ± 0.8 kcal/mol, reaction energy -25.6 ± 0.8 kcal/mol
→ CS/C(F)=[NH+]\S.[NH-]/C=C\C=C=S: activation energy 35.1 ± 2.2 kcal/mol, reaction energy 26.9 ± 2.2 kcal/mol